Calculated reactions and barriers (gas phase, no zero-point energy; reactants and products apart; closed-shell steps only; from a machine-learned potential)

CC1=N[C:1](=[O:2])C1=S.O=C1C([CH2:4]O)=[CH:3]1 → CC1=N[C@@:1]([OH:2])([C@@H:3]2C(=O)/C2=[CH:4]/O)C1=S (addition): broken C4–H5; formed C1–C3, O2–H5; activation energy 170 ± 4 kJ/mol; reaction energy -64 ± 4 kJ/mol

C[CH:1]([O:2][OH:3])[Br:4] → C[CH:1]=[O:2].[OH:3][Br:4] (loss of acetaldehyde): broken C1–Br4, O2–O3; formed O3–Br4; activation energy 203 ± 8 kJ/mol; reaction energy -57 ± 1 kJ/mol

C[CH:1](Br)[O:2][OH:3] → C[C:1](Br)=[O:2].[OH2:3] (loss of water): broken C1–H4, O2–O3; formed O3–H4; activation energy 271 ± 2 kJ/mol; reaction energy -260 ± 1 kJ/mol

O[O:3][CH:2](Br)[CH3:1] → Br[CH:2]=[CH2:1].O[OH:3] (fragmentation): broken C1–H4, C2–O3; formed O3–H4; activation energy 302 ± 2 kJ/mol; reaction energy +111 ± 1 kJ/mol

OO[CH:2]([CH3:1])[Br:3] → OO[CH2:2][CH2:1][Br:3] (rearrangement): broken C1–H4, C2–Br3; formed C1–Br3, C2–H4; activation energy 303 ± 2 kJ/mol; reaction energy +30 ± 1 kJ/mol

CS[C@:1]1([OH:2])P[C@H](N)C(C)=C[O:3]1 → CS[C:1](PC(N)/C(C)=C\[OH:3])=[O:2] (rearrangement): broken C1–O3, O2–H4; formed O3–H4; activation energy 131 ± 3 kJ/mol; reaction energy -35 ± 3 kJ/mol

CS[C@:1]1([OH:2])P[C@H](N)[C:4](C)=C[O:3]1 → CS[C:1](P[C@H](N)[C@H:4](C)C=[O:3])=[O:2] (rearrangement): broken C1–O3, O2–H5; formed C4–H5; activation energy 143 ± 3 kJ/mol; reaction energy -54 ± 3 kJ/mol

CS[C@@:1]1(O)[O:2]C=[C:3](C)[C@@H](N)[PH:4]1 → CS/[C:1](O)=[P:4]/[C@H](N)[C@@H:3](C)C=[O:2] (rearrangement): broken C1–O2, P4–H5; formed C3–H5; activation energy 195 ± 3 kJ/mol; reaction energy -20 ± 3 kJ/mol

CC1=CO[C@:2](O)([S:1]C)[PH:3][C@@H]1N → CC1=CO[C:2](O)=[P:3]C1N.C[SH:1] (loss of methanethiol): broken S1–C2, P3–H4; formed S1–H4; activation energy 218 ± 3 kJ/mol; reaction energy +58 ± 3 kJ/mol

CS[C@@:1]1(O)[O:2]C=C(C)[C@@H](N)[PH:3]1 → CS/[C:1](O)=[P:3]/C(N)/C(C)=C\[OH:2] (rearrangement): broken C1–O2, P3–H4; formed O2–H4; activation energy 257 ± 4 kJ/mol; reaction energy +11 ± 3 kJ/mol

CS[C@@:1]1([OH:2])OC=C(C)[C@@H](N)[PH:3]1 → CS[C:1](O/C=C(/C)C(N)[PH2:3])=[O:2] (rearrangement): broken C1–P3, O2–H4; formed P3–H4; activation energy 269 ± 3 kJ/mol; reaction energy -32 ± 3 kJ/mol